Loss of acetylene: 9 computed examples (gas phase, no zero-point energy; products apart; closed-shell steps only; from a machine-learned potential)

(barrier, reaction energy; kcal/mol)
C=CN/C(=C/Cl)CCO | C#C.N=C(CCl)CCO | 72.4 ± 0.7 | 30.6 ± 0.6
C#CC(O)C1(N)CC1 | C#C.NC1(C=O)CC1 | 76.6 ± 0.6 | 12.8 ± 0.6
C#CC(N)(S)CCC | C#C.CCCC(N)=S | 61.6 ± 0.6 | 4.2 ± 0.6
C=CCC#CN(C)CPS | C#C.C=C=CN(C)CPS | 74.9 ± 0.7 | 37.3 ± 0.7
C=CC(O)(O)C(=C)C(=C)C | C#C.C=C(C)C(C)=C(O)O | 72.3 ± 0.4 | 33.7 ± 0.4
C=CC(C)(N=C)OCC | C#C.CCO/C(C)=N/C | 62.5 ± 0.6 | 25.4 ± 0.6
C=CCC#CC(C)C | C#C.C=C=CC(C)C | 72.6 ± 0.4 | 40.2 ± 0.3
C=CC(C)(C)/C(Cl)=C/C | C#C.CCC(Cl)=C(C)C | 70.7 ± 0.6 | 37.6 ± 0.6
C=COC(=O)C(=O)CN | C#C.NCC(=O)C(=O)O | 62.1 ± 0.6 | 27.1 ± 0.6